Calculated reaction path (gas phase, electronic energies; from a machine-learned potential, ±0.8 kcal/mol)

CC[C@](N)(F)[C@@H](C)N → C/C=C(\N)C(C)N.F (loss of hydrogen fluoride)

Reactant (Å):
C -0.77 0.90 -2.31
C -0.70 -0.10 -1.17
C 0.12 0.38 0.02
N -0.30 1.67 0.44
F 1.48 0.43 -0.41
C 0.09 -0.60 1.21
C 0.59 -1.99 0.83
N 0.86 -0.14 2.36
H -1.23 0.44 -3.18
H 0.23 1.23 -2.60
H -1.37 1.77 -2.05
H -0.24 -1.02 -1.52
H -1.70 -0.35 -0.81
H 0.31 2.02 1.16
H -0.29 2.32 -0.32
H -0.95 -0.66 1.53
H -0.04 -2.45 0.08
H 0.59 -2.61 1.72
H 1.60 -1.93 0.44
H 1.82 0.06 2.08
H 0.47 0.69 2.77

Transition state (Å), 39.1 kcal/mol above it:
C -0.62 0.91 -2.33
C -0.35 -0.08 -1.22
C -0.26 0.43 0.13
N -0.17 1.71 0.33
F 2.09 -0.22 -0.40
C -0.14 -0.47 1.35
C -0.17 -1.95 1.00
N 1.07 -0.19 2.11
H -0.65 0.40 -3.29
H 0.17 1.65 -2.40
H -1.58 1.43 -2.21
H 0.79 -0.36 -1.17
H -0.93 -1.00 -1.28
H 0.15 2.05 1.22
H -0.17 2.35 -0.44
H -1.00 -0.23 1.98
H -1.09 -2.23 0.49
H -0.10 -2.51 1.93
H 0.69 -2.19 0.38
H 1.83 -0.13 1.41
H 1.02 0.66 2.66

Product (Å), at +11.9 kcal/mol:
C -0.69 0.92 -2.32
C -0.53 -0.01 -1.15
C -0.35 0.43 0.12
N -0.33 1.79 0.42
F 2.41 -0.27 -0.82
C -0.21 -0.47 1.33
C -0.31 -1.95 1.01
N 1.02 -0.25 2.09
H -0.70 0.36 -3.25
H 0.13 1.64 -2.38
H -1.62 1.48 -2.26
H 1.48 -0.18 -0.91
H -0.65 -1.07 -1.31
H 0.27 2.04 1.18
H -0.21 2.40 -0.37
H -1.03 -0.21 2.00
H -1.24 -2.19 0.51
H -0.25 -2.51 1.94
H 0.52 -2.27 0.37
H 1.83 -0.27 1.48
H 1.02 0.63 2.59

Bond lengths, start to saddle to product (Å; atoms in order): C2–H12 1.09, 1.18, 2.03; C3–F5 1.43, 2.50, 3.00; F5–H12 2.50, 1.52, 0.94


O=C1[NH+]=C(O[B-](F)(F)F)C=C1C(F)F → O=C1NC(F)(OB(F)F)C=C1C(F)F ([1,3] shift of a group)

Reactant (Å):
O 1.67 -2.63 -0.02
C 0.94 -1.69 -0.06
N -0.29 -1.63 -0.74
C -0.84 -0.40 -0.63
O -1.91 -0.09 -1.15
C 0.07 0.44 0.20
C 1.11 -0.33 0.54
C 2.30 0.02 1.38
F 2.25 -0.70 2.52
F 2.25 1.33 1.71
H -0.70 -2.39 -1.25
H -0.13 1.47 0.44
H 3.25 -0.19 0.88
B -2.51 1.51 -1.00
F -1.51 2.24 -1.54
F -2.63 1.64 0.35
F -3.65 1.44 -1.69

Transition state (Å), 31.6 kcal/mol above it:
O 1.80 -2.09 -0.82
C 0.99 -1.28 -0.47
N -0.29 -1.12 -0.99
C -0.94 -0.06 -0.41
O -2.26 -0.13 -0.24
C -0.01 0.47 0.64
C 1.12 -0.24 0.60
C 2.34 -0.11 1.44
F 2.42 -1.17 2.28
F 2.27 1.01 2.18
H -0.71 -1.72 -1.67
H -0.27 1.31 1.27
H 3.26 -0.08 0.84
B -2.69 1.06 -0.96
F -1.04 1.18 -1.45
F -2.92 2.15 -0.25
F -3.40 0.86 -2.06

Product (Å), at +17.5 kcal/mol:
O 1.87 -2.16 -0.64
C 1.12 -1.22 -0.56
N 0.14 -0.86 -1.46
C -0.61 0.26 -1.03
O -1.95 -0.09 -0.92
C 0.07 0.66 0.27
C 1.05 -0.20 0.53
C 1.99 -0.21 1.69
F 1.66 -1.22 2.52
F 1.88 0.95 2.38
H -0.17 -1.47 -2.19
H -0.23 1.53 0.82
H 3.03 -0.34 1.39
B -2.89 0.78 -0.47
F -0.53 1.29 -1.93
F -2.59 1.96 0.02
F -4.14 0.40 -0.50

Bond lengths, start to saddle to product (Å; atoms in order): B14–F15 1.36, 1.72, 2.82; C4–F15 2.87, 1.62, 1.37